[1,3] hydrogen shift, calculated (electronic energies, gas phase; closed-shell steps only; machine-learned potential, ±0.6 kcal/mol)

reaction energy, barrier in kcal/mol
C=C(O)[C@H](C)O[C@@H](C)[C@@H](C)O>>CC(=O)[C@H](C)O[C@@H](C)[C@@H](C)O  -10.8  58.0
NC=C=NCCl>>N/C=C\N=C\Cl  -20.1  65.1
CC1=C(O)NC(=O)C1(C)Cl>>C[C@H]1C(=O)NC(=O)[C@@]1(C)Cl  -21.9  59.3
C=C1N[C@H]2OP2[C@H]1C>>CC1=N[C@H]2OP2[C@H]1C  -5.1  61.4
C/C=C(\Cl)B(/N=C/C)SC>>C=CNB(SC)/C(Cl)=C/C  -4.3  68.3
CC(S)C(=O)CO>>C/C(S)=C(\O)CO  9.6  71.1
CCC(S)(S)NC(C)=S>>CCC(S)(S)/N=C(\C)S  11.5  38.1
O=C(CCl)CC(O)F>>O/C(=C\C(O)F)CCl  9.9  72.8
CC1=C(O)N2CCC1C2>>C[C@H]1C(=O)N2CC[C@H]1C2  -15.9  63.4
CC/C(NSC)=C(/C)[SiH3]>>CC/C(=N\SC)C(C)[SiH3]  -5.9  60.4
CN=C=C(C)O>>C/N=C/C(C)=O  -26.9  42.7
CO/N=C(/C)CCF>>C=C(CCF)NOC  14.3  68.3
C/N=N/SN[C@]1(N)C[C@H]1C>>C=NNSN[C@]1(N)C[C@H]1C  2.5  66.4
C=C=C(C)SC(=S)C(C)S>>C=C=C(C)S/C(S)=C(/C)S  5.8  59.0
C=C1OCC(=O)C1S>>C=C1OCC(O)=C1S  -0.2  73.4